Loss of methylamine, calculated (electronic energies, gas phase; products apart; closed-shell steps only; machine-learned potential)

(reaction energy, barrier; kcal/mol)
C=CC(C)(CF)NC → C=CC(=C)CF.CN: 17.6 ± 0.6, 74.2 ± 0.6
CNC1(O)OC=CSC1=S → CN.O=c1occsc1=S: 12.6 ± 0.8, 40.8 ± 0.7
CNN(CN)C(C)N → CC(N)/N=C/N.CN: -17.8 ± 0.6, 70.8 ± 0.6
CNCNC(C)(F)[SiH3] → C=NC(C)(F)[SiH3].CN: 19.5 ± 0.6, 49.6 ± 0.6
CC[C@@H](O)/N=N/[C@@](C)(O)NC → CCC(O)/N=N/C(C)=O.CN: 14.2 ± 0.8, 41.9 ± 0.8
C=C(O)C(C)(O)CN → C=C(O)C(C)=O.CN: 13.0 ± 0.6, 99.0 ± 0.6
CCCOCN → CCC=O.CN: 9.4 ± 0.4, 69.3 ± 0.5
CC1(CN)CCC=N1 → CC1=NC=CC1.CN: 22.5 ± 0.6, 75.5 ± 2.1